Isomers by computed energy, kcal/mol (gas phase, electronic energies; best shapes found; ±0.6 kcal/mol)

CSC1=CC(=O)CC1 < CSC1=CCC=CO1 < C#CCCC(=O)SC < C#CC/C=C(\O)SC < C=C=COC(=C)SC < CSC1CC=C=CO1 < CSC12CCC1=CO2 < CSC1(O)C=C=CC1
0.0, 25.2, 32.7, 52.6, 65.6, 70.8, 80.4, 85.7